Isomers by computed energy, kJ/mol (gas phase, electronic energies; best shapes found; ±2 kJ/mol)

CC1(C)N=CC=CO1 < C=C1CNCC=CO1 < CC12CN1CC=CO2 < C=C1CN1C/C=C\O < C=CCOC1(C)C=N1 < CC1=CN1C/C=C\O
0, 101, 110, 194, 215, 296